Computed activation energies (gas phase, electronic energies; relative to separate molecules; closed-shell steps only)

Start: CC(=O)OCC(N)(C#N)CO
1. C=O.CC(=O)OCC(N)=C=N; barrier 2.50 ± 0.03 eV  (loss of formaldehyde)
2. CC(=O)NC(C#N)(CO)CO; barrier 2.51 ± 0.03 eV
3. CC(=O)O[CH-]C([NH3+])(C#N)CO; barrier 3.11 ± 0.03 eV  ([1,3] hydrogen shift)
4. C=C=O.N#CC(N)(CO)CO; barrier 3.42 ± 0.03 eV  (loss of ketene)
5. C=O.CC(=O)OCC(N)C#N; barrier 3.71 ± 0.03 eV  (loss of formaldehyde)
6. C.N#CC1(CO)COC(=O)N1; barrier 3.98 ± 0.03 eV  (loss of methane)


Start: C/N=N/CCl
1. CN/N=C/Cl; barrier 2.70 ± 0.02 eV  ([1,3] hydrogen shift)
2. C=NN=C.Cl; barrier 2.70 ± 0.02 eV  (loss of hydrogen chloride)
3. C=NNCCl; barrier 2.86 ± 0.02 eV  ([1,3] hydrogen shift)
4. C=N/N=C/Cl.[H][H]; barrier 3.77 ± 0.02 eV  (loss of hydrogen)


Start: CPC(O)(O)S.OCN=C=C=S
1. CPC(O)(O)SSC#CNCO; barrier 1.29 ± 0.09 eV  (addition)


Start: C=C=N[C@](C)(Cl)[C@@H](C)CC
1. C=C=NC(=C)C(C)CC.Cl; barrier 1.74 ± 0.03 eV  (loss of hydrogen chloride)
2. C/C=C/C.C=C/N=C(/C)Cl; barrier 2.23 ± 0.03 eV
3. C=CN1[C@](C)(Cl)[C@@]1(C)CC; barrier 2.74 ± 0.09 eV
4. CC[C@@H]1C[C@@H]2CN2[C@]1(C)Cl; barrier 2.94 ± 0.03 eV
5. CC1=N[C@](C)(Cl)[C@@H](C)[C@@H]1C; barrier 3.04 ± 0.03 eV


Start: N#CC(N)(F)C[N+](=O)[O-]
1. F.N#CC(=N)C[N+](=O)[O-]; barrier 2.18 ± 0.03 eV  (loss of hydrogen fluoride)
2. C=[N+]([O-])O.N#CC(=N)F; barrier 2.39 ± 0.03 eV
3. N#CC(N)(CF)[N+](=O)[O-]; barrier 2.64 ± 0.03 eV
4. N#CC(N)(F)/C=[N+](/[O-])O; barrier 2.91 ± 0.03 eV  ([1,3] hydrogen shift)


Start: ON(CCBr)C1CN1
1. [CH2-]/[NH+]=C/N(O)CCBr; barrier 2.03 ± 0.03 eV  (ring opening)
2. Br.C=CN(O)C1CN1; barrier 2.70 ± 0.03 eV  (loss of hydrogen bromide)
3. BrC/C=N/C1CN1.O; barrier 2.81 ± 0.02 eV  (loss of water)
4. BrCC/N=C1\CN1.O; barrier 3.00 ± 0.02 eV  (loss of water)


Start: O=C=C=C(F)C1=C2CC21
1. C=C1C=C1C(F)=C=C=O; barrier 1.62 ± 0.03 eV  (ring opening)
2. O=C=C=C(F)C1=CC=C1; barrier 2.21 ± 0.03 eV
3. O=C=C/C(F)=C1/C2=CC21; barrier 2.44 ± 0.03 eV  ([1,5] hydrogen shift)
4. O=C=CC(F)=C1C2=C1C2; barrier 2.71 ± 0.09 eV  ([1,5] hydrogen shift)
5. O=CC1=C(F)[C@]12C1=C[C@@H]12; barrier 2.82 ± 0.03 eV


Start: CSCC(OCl)SCF
1. CSCC(Cl)OSCF; barrier 1.69 ± 0.03 eV
2. CSCC=O.FCSCl; barrier 1.72 ± 0.09 eV
3. O=CSCF.[CH2-][S+](C)Cl; barrier 1.79 ± 0.09 eV
4. CSCC(=O)SCF.Cl; barrier 2.25 ± 0.09 eV  (loss of hydrogen chloride)
5. CS/C=C/SCF.OCl; barrier 2.60 ± 0.03 eV


Start: C[C@H](F)[C@H]1C[C@]1(C)F
1. C=C[C@H]1C[C@]1(C)F.F; barrier 2.59 ± 0.02 eV  (loss of hydrogen fluoride)
2. C/C=C1/CC1(C)F.F; barrier 2.99 ± 0.02 eV  (loss of hydrogen fluoride)
3. C/C(F)=C\CC(C)F; barrier 3.05 ± 0.09 eV
4. C[C@@H]1[C@@H](F)C[C@]1(C)F; barrier 3.30 ± 0.02 eV


Start: CC1C(Br)C[B-]1(Cl)C=[NH2+]
1. C/C=C/C[B-](Cl)(Br)C=[NH2+]; barrier 1.09 ± 0.03 eV
2. C[C@H](Br)[C@H](C)B(Cl)C=N; barrier 1.43 ± 0.03 eV
3. CCC(Br)CB(Cl)C=N; barrier 1.58 ± 0.03 eV
4. C[C@H]1B(C=N)C[C@H]1Br.Cl; barrier 2.43 ± 0.03 eV  (loss of hydrogen chloride)


Start: CS(=O)(=O)C(N)(C#N)Cc1ccc(Cl)cc1
1. C=S(=O)(O)C(N)(C#N)Cc1ccc(Cl)cc1; barrier 2.74 ± 0.05 eV  ([1,3] hydrogen shift)
2. C=C1C=CC(Cl)=CC1OS(C)(=O)=C(N)C#N; barrier 3.77 ± 0.05 eV  ([3,3] sigmatropic shift)
3. CS(=O)(=O)[C@]1(C#N)CC2=CC=C(Cl)C[C@@H]2N1; barrier 3.92 ± 0.05 eV


Start: CC(N)(C#N)CCl
1. CC(=N)CCl.[C-]#[NH+]; barrier 2.33 ± 0.02 eV
2. CC(Cl)(C#N)CN; barrier 2.38 ± 0.02 eV
3. CC([NH3+])(C#N)[CH-]Cl; barrier 2.93 ± 0.02 eV  ([1,3] hydrogen shift)
4. CCC(=N)C#N.Cl; barrier 2.93 ± 0.02 eV  (loss of hydrogen chloride)
5. CC(=N)C#N.CCl; barrier 4.62 ± 0.02 eV  (loss of chloromethane)